Computed barriers for different R in [R]C=CC(C)=O with borohydride (addition) (gas phase, electronic energies; relative to the pair in contact; lowest routes found; ±0.7 kcal/mol)

R = acetyl: CC(=O)/C=C/C(C)=O.[BH4-] → [BH3-]C(C)(O)/C=C/C(C)=O

| R | barrier relative to R = H (kcal/mol) | reaction energy (kcal/mol) |
|---|---|---|
| trifluoromethyl | -6.9 | -20.1 |
| propynyl | -4.4 | -17.1 |
| acetyl | -1.6 | -15.9 |
| H | 0.0 | -12.4 |
| isopropenyl | 5.4 | -10.2 |
(R = H: 46.0 kcal/mol)